Ring opening: 6 computed examples (gas phase, no zero-point energy; machine-learned potential)

barrier in kJ/mol
C#CN1C=C(/N=C(\C)N)C1>>C#C/N=C/C(=C)/N=C(\C)N  115 ± 3
C=C(C(=O)F)C1=NNC1>>C=C(N=N)C(=C)C(=O)F  144 ± 3
CO[C@@](C)(F)[C@H]1C=CC1>>C=C/C=C/C(C)(F)OC  146 ± 3
C[C@@H]1SCC2=N[C@@]21CBr>>CC1SCC#[N+][C-]1CBr  165 ± 9
C#CBC(CC)C1=CCC1>>C#CBC(CC)C(=C)C=C  157 ± 3
CC(=O)C1=CCN1C>>C=C/C(=N/C)C(C)=O  127 ± 2